Calculated reactions, lowest barriers found (electronic energies, gas phase; reactants and products apart)

Reactant: Cl.N#CCC(=O)O
Product: N#CCC(O)(O)Cl
Barrier: 120 ± 2 kJ/mol
Reaction energy: 12 ± 2 kJ/mol

Reactant: Cl.N#CCC(=O)O
Product: N#CCC(=O)Cl.O
Barrier: 150 ± 2 kJ/mol
Reaction energy: 44 ± 2 kJ/mol

Reactant: Cl.N#CCC(=O)O
Product: N=C(Cl)CC(=O)O
Barrier: 161 ± 2 kJ/mol
Reaction energy: -24 ± 2 kJ/mol

Reactant: Cl.N#Cc1ccncc1
Product: N=C(Cl)c1ccncc1
Barrier: 158 ± 3 kJ/mol
Reaction energy: -23 ± 3 kJ/mol

Reactant: Cl.N#Cc1ccncc1
Product: N#CC1=CC=NC(Cl)C1
Barrier: 226 ± 3 kJ/mol
Reaction energy: 55 ± 3 kJ/mol

Reactant: Cl.N#Cc1ccncc1
Product: N#CC1(Cl)C=CN=CC1
Barrier: 235 ± 3 kJ/mol
Reaction energy: 83 ± 3 kJ/mol

Reactant: Cl.N#Cc1ccncc1
Product: N#CC1=CC=NCC1Cl
Barrier: 247 ± 3 kJ/mol
Reaction energy: 61 ± 3 kJ/mol

Reactant: Cl.N#CCC#N
Product: N#CCC(=N)Cl
Barrier: 169 ± 2 kJ/mol
Reaction energy: -32 ± 2 kJ/mol

Reactant: Cl.N#CCC#N
Product: Cl.N#CC=C=N
Barrier: 182 ± 2 kJ/mol
Reaction energy: 78 ± 2 kJ/mol

Reactant: Cl.N#CCC#N
Product: N#CC/C=N/Cl
Barrier: 316 ± 9 kJ/mol
Reaction energy: 78 ± 2 kJ/mol

Reactant: Cl.N#CCC#N
Product: N=C1C/C1=N/Cl
Barrier: 379 ± 2 kJ/mol
Reaction energy: 283 ± 2 kJ/mol